Calculated relative energies of isomers, kcal/mol (electronic energies, gas phase; best shapes found; from a machine-learned potential)

COc1cnco1  0
C1=NCOC12CO2  20 ± 1
CO/C=N\C=C=O  20 ± 1
COC=C=NC=O  34 ± 1

CC(=O)C(N)(S)COC(=O)F  0
CO[C@]1(F)C[C@H](C(N)=S)OO1  65 ± 1
N[C@@]1(S)CO[C@]2(F)C[C@H]1OO2  71 ± 1
N[C@@]1(S)COC(F)=C[C@H]1OO  86 ± 1
[NH3+][C@@]1([S-])CO[C@]2(F)C[C@H]1OO2  87 ± 1
N[C@@](S)(CO)[C@H]1C=C(F)OO1  94 ± 1

CNC(=O)C(C)=O  0
C=C(O)C(=O)NC  9 ± 1
C/N=C(\O)C(C)=O  11 ± 1
C=C(O)C(=N)OC  27 ± 1
CNC1(O)CC1=O  58 ± 1
CNC1=C(O)CO1  62 ± 1

CC(CF)N[N+](=O)[O-]  0
CC(CF)/N=[N+](\[O-])O  9 ± 1
CC(CF)O[N+](=N)[O-]  14 ± 1

C=C1NC(C)NO1  0
C=C=NC(C)NO  17 ± 1
C=C[N-]C(C)[NH+]=O  41 ± 2

C=C1C[O+]=[Si]=C1[S-]  0
C=C(C=O)C1[Si-]=[S+]1  2 ± 1
C1=C2CSC2=[SiH]O1  15 ± 1
C=C1[CH-][O+]=[Si]=C1S  21 ± 1
C=C1C=[O+][SiH]=C1[S-]  29 ± 1
C=C=CO[SiH]=C=S  52 ± 1